Calculated reactions and barriers (gas phase, electronic energies; reactants and products apart; closed-shell steps only; ±3 kJ/mol)

CN(Cc1ccco1)C(=O)CS(=O)([CH3:1])=[O:2]>>CN(Cc1ccco1)C(=O)CS(=O)(=[CH2:1])[OH:2]
broken C1–H3; formed O2–H3
barrier 284 kJ/mol; ΔE = 185 kJ/mol

* * *

CCOC(Br)[OH:1].O[P:2]1CC[CH2:3]1>>CCOC(Br)[O:1][P:2](O)CC[CH3:3]
broken O1–H4, P2–C3; formed O1–P2, H4–C3
barrier 191 kJ/mol; ΔE = -137 kJ/mol

* * *

CP(C)C[S:1](=O)(=[O:2])[Cl:3].C[BH:4]C>>CP(C)C[S:1](=O)[O:2][B:4](C)C.[ClH:3]
broken S1–Cl3, B4–H5; formed O2–B4, Cl3–H5
barrier 99 kJ/mol; ΔE = -171 kJ/mol